Computed reactant, transition state and product (gas phase, electronic energies; ±0.03 eV)

CC(=O)OC1CN1.[NH4+] → CC(=O)OC1C[NH2+]1.N (hydrogen transfer between molecules)

Start (Å)
C 0.5 1.9 0.7
N 1.5 0.8 1.0
C 0.0 0.6 1.2
O -0.5 -0.3 0.2
C -1.9 -0.2 0.1
C -2.4 -1.2 -0.8
O -2.5 0.5 0.8
H 0.5 2.7 1.4
H 0.4 2.2 -0.3
H 1.9 0.9 1.9
H -0.4 0.5 2.2
H -3.5 -1.2 -0.8
H -2.1 -2.2 -0.6
H -2.0 -1.0 -1.8
N 2.2 -0.8 -1.0
H 2.0 -0.1 -0.2
H 2.6 -0.4 -1.8
H 1.3 -1.2 -1.2
H 2.8 -1.6 -0.7

Saddle point (Å), 0.04 eV above the start
C 0.5 1.8 0.7
N 1.4 0.7 1.0
C -0.0 0.6 1.2
O -0.6 -0.3 0.2
C -2.0 -0.2 0.2
C -2.5 -1.2 -0.8
O -2.5 0.5 0.8
H 0.6 2.7 1.4
H 0.4 2.1 -0.4
H 1.9 0.8 1.8
H -0.4 0.5 2.2
H -3.6 -1.2 -0.8
H -2.2 -2.2 -0.5
H -2.1 -1.0 -1.8
N 2.3 -0.7 -1.0
H 1.9 0.0 -0.0
H 2.7 -0.2 -1.7
H 1.5 -1.2 -1.4
H 3.0 -1.4 -0.7

Product (Å), -0.03 eV from the start
C 0.5 1.8 0.7
N 1.4 0.7 1.0
C -0.1 0.5 1.2
O -0.6 -0.3 0.3
C -2.0 -0.3 0.2
C -2.6 -1.2 -0.7
O -2.6 0.5 0.9
H 0.6 2.7 1.4
H 0.4 2.0 -0.4
H 1.9 0.7 1.8
H -0.4 0.5 2.2
H -3.7 -1.2 -0.7
H -2.3 -2.2 -0.5
H -2.2 -1.0 -1.7
N 2.5 -0.7 -1.1
H 1.8 0.1 0.1
H 2.9 -0.1 -1.8
H 1.7 -1.2 -1.6
H 3.1 -1.4 -0.8

Changing bonds at start, saddle and product (Å; atoms numbered as listed): N15–H16 1.10, 1.27, 1.63; N2–H16 1.58, 1.30, 1.09


ON=C=NN[C@H]1O[C@H]1O → ON=C=N/N=C/C(O)O

Start (Å)
O -2.0 1.1 3.3
N -0.9 1.8 2.7
C -0.2 1.1 1.9
N 0.6 0.5 1.3
N 0.5 0.5 -0.1
C 1.2 -0.6 -0.7
O 0.5 -1.8 -0.9
C 0.8 -1.1 -2.0
O -0.3 -0.4 -2.6
H -2.4 1.8 3.8
H -0.4 0.6 -0.5
H 2.2 -0.7 -0.3
H 1.5 -1.5 -2.7
H -0.7 -1.0 -3.2

Saddle point (Å), 1.18 eV above the start
O -1.6 1.1 3.6
N -1.0 1.8 2.6
C -0.2 1.1 1.9
N 0.7 0.7 1.2
N 0.4 0.1 0.0
C 1.3 -0.4 -0.8
O -0.3 -1.9 -1.5
C 0.6 -1.2 -2.0
O 0.2 -0.1 -2.8
H -2.2 1.8 4.0
H -0.6 -0.1 -0.3
H 2.3 -0.4 -0.5
H 1.5 -1.7 -2.5
H -0.7 -0.5 -3.2

Product (Å), -0.79 eV from the start
O -0.7 1.0 4.2
N -0.7 1.7 3.0
C -0.1 1.2 2.1
N 0.6 0.9 1.1
N 0.1 0.1 0.2
C 0.9 -0.2 -0.8
O -0.9 -1.5 -1.8
C 0.4 -1.0 -1.9
O 0.5 -0.2 -3.1
H -1.3 1.6 4.8
H -1.4 -0.9 -1.1
H 1.9 0.2 -0.8
H 1.0 -1.9 -2.1
H 0.2 -0.7 -3.8

Changing bonds at start, saddle and product (Å; atoms numbered as listed): N5–H11 1.01, 1.03, 2.15; C6–O7 1.45, 2.26, 2.41; O7–H11 2.64, 2.24, 0.96


N#C[C@]12COC=N[C@@H]1C2 → C=C(C#N)C/C=N/C=O

Start (Å)
N 0.5 0.6 2.7
C -0.0 0.5 1.6
C -0.7 0.3 0.4
C -0.9 -1.2 0.1
O 0.4 -1.8 -0.1
C 1.5 -1.0 -0.3
N 1.6 0.2 -0.7
C 0.2 0.6 -0.9
C -0.8 1.6 -0.4
H -1.3 -1.7 1.0
H -1.5 -1.4 -0.7
H 2.4 -1.6 -0.2
H -0.2 0.1 -1.7
H -0.5 2.4 0.2
H -1.6 1.8 -1.1

Saddle point (Å), 0.29 eV above the start
N 0.4 0.6 2.8
C -0.1 0.5 1.7
C -0.8 0.3 0.5
C -1.0 -1.1 0.2
O 0.5 -1.8 -0.3
C 1.5 -1.0 -0.4
N 1.5 0.3 -0.7
C 0.2 0.6 -1.0
C -0.7 1.5 -0.4
H -1.2 -1.7 1.0
H -1.6 -1.3 -0.7
H 2.5 -1.5 -0.1
H -0.2 -0.1 -1.8
H -0.3 2.4 0.1
H -1.6 1.7 -1.0

Product (Å), -1.74 eV from the start
N 0.0 -0.3 3.0
C -0.6 -0.0 2.0
C -1.3 0.3 0.8
C -2.6 -0.1 0.7
O 2.6 -2.0 -0.9
C 2.7 -0.8 -1.2
N 1.8 0.2 -0.8
C 0.5 -0.1 -0.8
C -0.5 0.9 -0.3
H -3.1 -0.5 1.5
H -3.1 0.2 -0.2
H 3.5 -0.4 -1.9
H 0.2 -1.0 -1.2
H 0.0 1.8 0.1
H -1.2 1.2 -1.1

Changing bonds at start, saddle and product (Å; atoms numbered as listed): C3–C8 1.55, 1.87, 2.48; C4–O5 1.49, 1.78, 5.77